Computed reactant, transition state and product (gas phase, no zero-point energy; ±2 kJ/mol)

CN[C@@H]1[C@H](ON)N(CN)[C@@H]1Br → C=N.CN[C@H]1[C@@H](Br)N[C@H]1ON

24
reactant, positions in Å
C 2.4 -2.1 0.5
N 2.2 -0.7 0.3
C 0.9 -0.3 0.9
C 0.5 1.2 0.7
Br 1.3 2.1 -0.9
N -0.8 0.7 0.5
C -1.9 1.5 -0.2
N -2.2 2.8 0.4
C -0.4 -0.6 0.2
O -0.2 -1.0 -1.1
N -1.5 -1.2 -1.8
H 1.6 -2.7 0.1
H 3.3 -2.4 -0.0
H 2.5 -2.3 1.5
H 2.2 -0.4 -0.7
H 0.9 -0.5 1.9
H 0.6 1.9 1.5
H -2.8 0.9 -0.2
H -1.6 1.7 -1.2
H -2.3 2.7 1.4
H -1.4 3.4 0.3
H -1.1 -1.4 0.7
H -1.5 -0.5 -2.5
H -1.3 -2.1 -2.3

24
transition state, 300 kJ/mol above the reactant
C 2.7 -1.8 0.9
N 1.8 -1.1 0.1
C 0.7 -0.5 0.7
C 0.6 1.1 0.6
Br 1.7 1.9 -0.7
N -0.8 0.9 0.3
C -1.7 2.0 -0.6
N -2.4 2.6 0.5
C -0.7 -0.5 0.0
O -0.5 -0.9 -1.3
N -1.8 -1.3 -1.8
H 2.2 -2.6 1.6
H 3.5 -2.3 0.3
H 3.3 -1.1 1.6
H 1.5 -1.7 -0.7
H 0.6 -0.8 1.8
H 0.7 1.7 1.5
H -2.3 1.3 -1.2
H -1.0 2.5 -1.2
H -1.6 1.4 1.0
H -2.0 3.5 0.7
H -1.4 -1.1 0.5
H -2.1 -0.6 -2.5
H -1.6 -2.1 -2.3

24
product, 78 kJ/mol relative to the reactant
C 2.6 -2.0 1.3
N 2.2 -0.7 0.7
C 0.9 -0.4 1.1
C 0.3 1.0 0.5
Br 1.5 1.8 -0.9
N -0.8 0.3 -0.0
C -2.8 3.8 -1.2
N -2.1 2.9 -0.7
C -0.4 -1.0 0.4
O 0.0 -1.9 -0.6
N -1.2 -2.3 -1.3
H 1.9 -2.8 1.0
H 3.6 -2.3 1.0
H 2.6 -2.0 2.4
H 2.3 -0.8 -0.3
H 0.8 -0.3 2.1
H 0.2 1.8 1.1
H -3.8 3.9 -0.9
H -2.4 4.5 -2.0
H -1.7 0.7 -0.0
H -1.1 2.9 -1.1
H -1.1 -1.5 1.1
H -1.1 -1.7 -2.2
H -1.0 -3.2 -1.6

Changing bonds at start, saddle and product (Å; atoms numbered as listed): N6–C7 1.45, 1.59, 4.21; N8–H20 1.01, 1.57, 2.33; N6–H20 2.61, 1.16, 1.01


CC1=C(C)OC(=O)CO1 → CC(=O)C(C)OC=C=O

17
reactant, positions in Å
C 1.4 -1.1 1.1
C 0.5 -0.5 0.1
C 0.0 0.8 0.1
C 0.3 1.8 1.1
O -0.7 1.2 -0.9
C -1.4 0.4 -1.7
O -2.0 0.7 -2.7
C -1.2 -1.1 -1.3
O 0.1 -1.4 -0.9
H 0.9 -1.9 1.6
H 2.3 -1.5 0.5
H 1.8 -0.4 1.8
H -0.7 2.2 1.5
H 0.8 2.7 0.7
H 0.9 1.5 2.0
H -1.4 -1.7 -2.2
H -1.9 -1.3 -0.6

17
transition state, 299 kJ/mol above the reactant
C -0.7 -1.8 0.6
C 0.1 -0.6 0.3
C -0.2 0.4 -0.6
C -1.5 0.6 -1.3
O 0.6 1.3 -0.8
C 1.7 1.5 0.1
O 2.2 2.6 0.2
C 1.9 0.4 0.9
O 1.5 -0.8 0.4
H -1.8 -1.6 0.6
H -0.5 -2.2 1.6
H -0.5 -2.6 -0.1
H -1.4 1.0 -2.3
H -2.2 1.2 -0.7
H -2.1 -0.4 -1.4
H 2.8 0.3 1.6
H 0.3 0.3 1.3

17
product, 130 kJ/mol relative to the reactant
C -0.5 -1.9 0.3
C 0.1 -0.5 0.5
C -0.3 0.4 -0.7
C -1.8 0.7 -0.9
O 0.5 0.9 -1.4
C 2.5 1.5 0.2
O 3.0 2.4 -0.4
C 2.1 0.6 1.1
O 1.5 -0.6 0.6
H -1.6 -1.9 0.2
H -0.2 -2.5 1.1
H -0.1 -2.3 -0.7
H -2.0 1.6 -1.5
H -2.3 0.7 0.0
H -2.2 -0.2 -1.5
H 2.3 0.7 2.1
H -0.4 -0.0 1.4

Bond lengths, start to saddle to product (Å; atoms in order): O5–C6 1.35, 1.46, 2.69; C8–H17 1.10, 1.66, 2.53; C2–H17 2.65, 1.33, 1.10


CN(C#[NH+])C(C)(C)C → CC(=N)[N+](C)=C(C)C

21
reactant, positions in Å
C -1.3 1.4 -0.8
N -0.2 0.4 -0.8
C 0.4 0.2 -1.8
N 0.9 -0.0 -2.9
H -2.3 0.9 -0.8
H -1.2 2.1 0.1
H -1.3 2.0 -1.7
H 1.7 0.3 -3.3
C 0.7 0.7 1.5
C 0.1 -0.4 0.5
C -1.1 -1.0 1.0
C 1.2 -1.4 0.2
H -0.1 1.4 1.8
H 1.6 1.2 1.1
H 0.9 0.1 2.4
H -1.5 -1.7 0.2
H -0.9 -1.6 1.9
H -1.9 -0.3 1.3
H 2.1 -0.9 -0.2
H 1.4 -1.9 1.1
H 0.8 -2.1 -0.6

21
transition state, 283 kJ/mol above the reactant
C -0.8 1.8 -1.2
N -0.3 -0.2 -0.8
C 0.4 0.8 -1.4
N 1.5 0.9 -2.0
H -1.7 1.5 -0.6
H -0.3 2.6 -0.7
H -1.2 1.9 -2.2
H 1.7 1.9 -2.3
C 0.7 0.3 1.4
C -0.1 -0.6 0.5
C -1.4 -1.1 1.1
C 0.8 -1.9 -0.0
H 0.2 1.2 1.6
H 1.7 0.6 0.9
H 1.0 -0.2 2.3
H -1.9 -1.8 0.4
H -1.1 -1.7 2.0
H -2.0 -0.3 1.4
H 1.7 -1.5 -0.6
H 1.1 -2.3 0.9
H 0.2 -2.6 -0.6

21
product, -60 kJ/mol relative to the reactant
C 0.3 1.5 -1.8
N 0.1 -0.4 -0.2
C 0.9 0.8 -0.8
N 2.1 0.9 -0.2
H -0.6 2.0 -1.4
H 0.9 2.3 -2.2
H -0.1 0.9 -2.6
H 2.6 1.6 -0.7
C -0.2 0.8 1.9
C -0.4 -0.4 1.0
C -1.1 -1.5 1.4
C -0.0 -1.5 -1.2
H -1.1 1.0 2.4
H 0.3 1.7 1.5
H 0.5 0.4 2.7
H -1.9 -1.9 0.7
H -0.4 -2.4 1.6
H -1.6 -1.3 2.4
H 0.7 -1.4 -1.9
H 0.1 -2.4 -0.6
H -1.0 -1.5 -1.6

Changing bonds at start, saddle and product (Å; atoms numbered as listed): C1–N2 1.48, 2.09, 2.48; C10–C12 1.52, 1.60, 2.43; C1–C3 2.36, 1.64, 1.49; N2–C12 2.47, 2.14, 1.47